Isomers by computed energy, kcal/mol (gas phase, electronic energies; best shapes found; ±0.7 kcal/mol)

isomer,energy
CC(C)=C(C(N)=S)C(C)C,0.0
CC(C)C1(C(C)C)SC1=N,14.3
C=C(C)/C(=C(/N)S)C(C)C,17.5